Easiest reactions found, calculated (gas phase, no zero-point energy; reactants and products apart; closed-shell steps only)

**C=CSC(Cl)/C(C)=N/C**
→ C/C(=C\Cl)N(C)CC=S: barrier 152 ± 3 kJ/mol; reaction energy 33 ± 3 kJ/mol
→ C=C1[C@@H](Cl)S[C@H](C)N1C: barrier 213 ± 3 kJ/mol; reaction energy -55 ± 3 kJ/mol
→ C=CS/C=C(/C)N=C.Cl: barrier 229 ± 3 kJ/mol; reaction energy 69 ± 3 kJ/mol
→ C=CS/C(Cl)=C(/C)NC: barrier 233 ± 3 kJ/mol; reaction energy 5 ± 3 kJ/mol

---

**C=C1N=C=C(Cl)C(C)O1**
→ C/C=C(/Cl)C#N.C=C=O: barrier 66 ± 3 kJ/mol; reaction energy -138 ± 3 kJ/mol
→ C[C@@H]1OC2=N[C][C@@]1(Cl)C2: barrier 260 ± 9 kJ/mol; reaction energy 123 ± 3 kJ/mol

---

**Cl[C@@H]1N[C@]2(NCCCO2)P1**
→ ClP[CH-]/[NH+]=C1\NCCCO1: barrier 88 ± 3 kJ/mol; reaction energy -51 ± 3 kJ/mol

---

**COCC1(C)C(=O)C=C1O**
→ COC/C(C)=C(/O)C=C=O: barrier 133 ± 2 kJ/mol; reaction energy 30 ± 2 kJ/mol
→ COCC(C)C(=O)C=C=O: barrier 326 ± 2 kJ/mol; reaction energy -32 ± 2 kJ/mol
→ CO/C=C(\C)C(O)C=C=O: barrier 334 ± 3 kJ/mol; reaction energy 45 ± 2 kJ/mol
→ C[C@@]12COC[C@]1(O)C=C2O: barrier 377 ± 9 kJ/mol; reaction energy -2 ± 2 kJ/mol

---

**CNN(C)CO.O=C1C=NCC(=S)O1**
→ CNN(C)COC1(O)C=NCC(=S)O1: barrier 162 ± 4 kJ/mol; reaction energy -30 ± 4 kJ/mol

---

**C[C@@H](N)[C@H](CO)C(=O)S**
→ C[C@@H](N)[C@H](CO)C(O)=S: barrier 146 ± 3 kJ/mol; reaction energy 4 ± 3 kJ/mol
→ C=O.CC(N)/C=C(/O)S: barrier 193 ± 3 kJ/mol; reaction energy 168 ± 3 kJ/mol
→ CC([NH3+])/C(CO)=C(/[O-])S: barrier 241 ± 3 kJ/mol; reaction energy 134 ± 3 kJ/mol
→ C[C@@H](N)[C@@H]1CO[C@@]1(O)S: barrier 258 ± 3 kJ/mol; reaction energy 81 ± 3 kJ/mol
→ C=C(C(=O)S)C(C)N.O: barrier 285 ± 3 kJ/mol; reaction energy 56 ± 3 kJ/mol
→ CC(N)CCO.O=C=S: barrier 313 ± 3 kJ/mol; reaction energy -15 ± 3 kJ/mol

---

**CCCCC(C)=C=C=C(C)Br**
→ C=C(C)C=C=C(C)Br.C=CC: barrier 240 ± 3 kJ/mol; reaction energy 63 ± 3 kJ/mol

---

**C=C(NC(C)OC)SC**
→ C=COC.CSC(C)=N: barrier 217 ± 3 kJ/mol; reaction energy 49 ± 3 kJ/mol
→ C=C(/N=C\C)SC.CO: barrier 250 ± 3 kJ/mol; reaction energy 72 ± 3 kJ/mol
→ COC(C)/N=C(/C)SC: barrier 251 ± 3 kJ/mol; reaction energy -32 ± 3 kJ/mol
→ C=C=NC(C)OC.CS: barrier 279 ± 3 kJ/mol; reaction energy 114 ± 3 kJ/mol
→ C=C(N)SC.C=COC: barrier 308 ± 3 kJ/mol; reaction energy 86 ± 3 kJ/mol
→ [CH-]=C([NH2+]C(C)OC)SC: barrier 315 ± 3 kJ/mol; reaction energy 272 ± 3 kJ/mol
→ C=C(OC)SC.CC=N: barrier 331 ± 3 kJ/mol; reaction energy 78 ± 3 kJ/mol
→ [CH-]=C(NC(C)OC)[SH+]C: barrier 370 ± 3 kJ/mol; reaction energy 366 ± 3 kJ/mol
→ C.C=C(/N=C\OC)SC: barrier 430 ± 3 kJ/mol; reaction energy 63 ± 3 kJ/mol

---

**CC/C(=C/CON)CN**
→ C=CC(CC)CN.N=O: barrier 199 ± 3 kJ/mol; reaction energy 104 ± 3 kJ/mol
→ C=C(/C=C/ON)CC.N: barrier 244 ± 3 kJ/mol; reaction energy 32 ± 3 kJ/mol

---

**C=C(CS)C(=O)C(=C)C(C)=O**
→ C=C1CSC(C)(C(C)=O)C1=O: barrier 203 ± 9 kJ/mol; reaction energy -85 ± 3 kJ/mol
→ C=C1OC(C)(CS)C(=O)C1=C: barrier 231 ± 3 kJ/mol; reaction energy -13 ± 3 kJ/mol
→ C=C(C(C)=O)C(=O)C1(C)CS1: barrier 241 ± 9 kJ/mol; reaction energy -13 ± 3 kJ/mol
→ C=C1C(=O)/C(=C\S)COC1C: barrier 279 ± 3 kJ/mol; reaction energy -3 ± 3 kJ/mol
→ CC(=O)[C@@]12CC[C@]1(CS)C2=O: barrier 317 ± 9 kJ/mol; reaction energy 98 ± 3 kJ/mol

---

**CCC(C#N)C#N**
→ C=C.N#CC=C=N: barrier 279 ± 2 kJ/mol; reaction energy 197 ± 2 kJ/mol
→ CCC1(C#N)C=N1: barrier 332 ± 9 kJ/mol; reaction energy 157 ± 2 kJ/mol
→ N#CC1[C]NCC1: barrier 371 ± 2 kJ/mol; reaction energy 144 ± 2 kJ/mol
→ C#N.C/C=C\C#N: barrier 389 ± 9 kJ/mol; reaction energy 87 ± 2 kJ/mol
→ N#CC1CCC1=N: barrier 432 ± 2 kJ/mol; reaction energy 69 ± 2 kJ/mol
→ C[C@@H]1C(=N)[C@H]1C#N: barrier 477 ± 2 kJ/mol; reaction energy 137 ± 2 kJ/mol

---

**CC(C)=NC1(O)CC=N1**
→ C=C/N=C(/O)N=C(C)C: barrier 111 ± 3 kJ/mol; reaction energy -83 ± 3 kJ/mol
→ C=C/N=C(\O)N=C(C)C: barrier 134 ± 3 kJ/mol; reaction energy -69 ± 3 kJ/mol
→ CC(C)=NC(=O)CC=N: barrier 190 ± 3 kJ/mol; reaction energy -108 ± 3 kJ/mol
→ C=C(C)/N=C(\O)CC=N: barrier 210 ± 3 kJ/mol; reaction energy -67 ± 3 kJ/mol